Lowest calculated barriers found (gas phase, no zero-point energy; products apart; closed-shell steps only)

**CN[C@](C)(S)[C@H](C)N**
* C[NH2+][C@](C)([S-])[C@H](C)N, barrier 32.8 ± 0.6 kcal/mol   ΔE 11.4 ± 0.6 kcal/mol  ([1,3] hydrogen shift)
* C=C(NC)C(C)N.S, barrier 74.3 ± 0.6 kcal/mol   ΔE 19.3 ± 0.6 kcal/mol  (loss of hydrogen sulfide)
* C.CNC(=S)C(C)N, barrier 78.3 ± 0.6 kcal/mol   ΔE -3.3 ± 0.6 kcal/mol  (loss of methane)

**C=C(CC(C)N)NC**
* C/N=C(/C)CC(C)N, barrier 63.6 ± 0.6 kcal/mol   ΔE -0.4 ± 0.6 kcal/mol  ([1,3] hydrogen shift)
* C=C([CH-]C(C)N)[NH2+]C, barrier 78.4 ± 0.6 kcal/mol   ΔE 53.8 ± 0.6 kcal/mol  ([1,3] hydrogen shift)
* CN[C@H]1C[C@H]1[C@@H](C)N, barrier 89.0 ± 2.1 kcal/mol   ΔE 16.1 ± 0.6 kcal/mol
* C=C(C)NC.CC=N, barrier 101.2 ± 0.6 kcal/mol   ΔE 20.1 ± 0.6 kcal/mol
* C=C(NC)C(N)CC, barrier 130.8 ± 0.6 kcal/mol   ΔE 0.7 ± 0.6 kcal/mol

**NC[C@]12C[C@@]1(CCl)C2=S**
* C=C(CN)C(=C=S)CCl, barrier 38.1 ± 0.6 kcal/mol   ΔE -17.9 ± 0.7 kcal/mol
* C=C(CCl)C(=C=S)CN, barrier 39.4 ± 0.6 kcal/mol   ΔE -17.9 ± 0.7 kcal/mol
* NCC1=C(S)/C(=C/Cl)C1, barrier 41.6 ± 0.7 kcal/mol   ΔE -13.6 ± 0.6 kcal/mol
* C=N.SC1=C2CC12CCl, barrier 59.8 ± 0.7 kcal/mol   ΔE 58.3 ± 0.7 kcal/mol
* S[C@@]12NC[C@@]13C[C@]32CCl, barrier 62.1 ± 0.7 kcal/mol   ΔE 27.3 ± 0.6 kcal/mol

**C/C=C(\N=C\C)C(=O)OC**
* C=C/C(=N\CC)C(=O)OC, barrier 42.1 ± 0.7 kcal/mol   ΔE 9.2 ± 0.7 kcal/mol  ([1,5] hydrogen shift)
* CO[C@]12O[C@H](C)N=C1[C@H]2C, barrier 72.2 ± 0.7 kcal/mol   ΔE 70.1 ± 0.7 kcal/mol

**C#CN(CO)N=C**
* C#N.C=C=NCO, barrier 31.6 ± 0.5 kcal/mol   ΔE -24.9 ± 0.5 kcal/mol  (loss of hydrogen cyanide)
* OC[N+]1=NCC=[C-]1, barrier 38.4 ± 0.5 kcal/mol   ΔE 5.1 ± 0.5 kcal/mol  (ring closure (ring of 5))
* C=C=NN=C.C=O, barrier 40.9 ± 0.5 kcal/mol   ΔE 8.1 ± 0.5 kcal/mol  (loss of formaldehyde)
* C#CNN=C.C=O, barrier 57.1 ± 0.5 kcal/mol   ΔE 20.1 ± 0.5 kcal/mol  (loss of formaldehyde)
* C#C/N=N\C.C=O, barrier 57.9 ± 0.5 kcal/mol   ΔE 28.4 ± 0.5 kcal/mol  (loss of formaldehyde)
* C#CN1COCN1, barrier 70.6 ± 0.5 kcal/mol   ΔE 1.9 ± 0.5 kcal/mol

**CC[Si]1(CO)CC1**
* CC[Si]1(O)CCC1, barrier 47.7 ± 0.5 kcal/mol   ΔE -57.3 ± 0.5 kcal/mol
* CC[Si]1(CC)CO1, barrier 49.3 ± 0.5 kcal/mol   ΔE -26.7 ± 0.5 kcal/mol
* C/C=[Si](\CC)CO, barrier 76.2 ± 2.1 kcal/mol   ΔE 11.6 ± 0.5 kcal/mol
* CC[Si]1(C=O)CC1.[H][H], barrier 94.5 ± 0.5 kcal/mol   ΔE 27.1 ± 0.5 kcal/mol  (loss of hydrogen)